Loss of water, calculated barrier and reaction energy (gas phase, electronic energies; products apart; closed-shell steps only; ±0.6 kcal/mol)

barrier, reaction energy in kcal/mol
C/C(=C/O)[C@H]1O[C@@]1(N)O → C/C(C=O)=C/C(N)=O.O: 24.6, -23.6
NCOCC(O)O → NCOCC=O.O: 46.7, 13.3
NC(N)(O)C/N=C1\CC1(O)O → NC(N)(O)C/N=C1\CC1=O.O: 51.4, 18.5
CN(C)CCC(C)(O)P → CC(=P)CCN(C)C.O: 56.2, 13.7
CNC(O)C(N)(N)Cl → C/N=C/C(N)(N)Cl.O: 57.2, 13.4
CN(C)C(=O)OC(N)(O)CO → CN(C)C(=O)OC(=N)CO.O: 60.1, 16.7
CNC(=O)COO → C/N=C(\O)C=O.O: 61.6, -43.1
C/C(=C(\N)F)C(C)NPO → C/C(=C(\N)F)C(C)N=P.O: 62.0, 39.4
C=NC(C)(O)C[SiH2]O → C=N/C(C)=C/[SiH2]O.O: 62.9, 16.9
C=COCNO → C=COC=N.O: 64.7, -32.9
CO[Si](C)(C)C(C)O → C=C[Si](C)(C)OC.O: 65.0, 9.7
C=C=C([C@H]1CO1)[C@H](O)S → C#C/C(=C\S)C1CO1.O: 67.6, 9.0
CN(C(=O)F)C(C)(C)O → C=C(C)N(C)C(=O)F.O: 71.1, 18.9
C=C1CC1(O)P → C=C1C=C1P.O: 71.1, 23.7
CC[C@]1(C)OCCC[C@H]1O → CCC1(C)C=CCCO1.O: 73.5, 12.7